Computed reactions and their energies (gas phase, no zero-point energy; products apart; closed-shell steps only)

reaction, reaction energy (kJ/mol)
CC1(F)CN1CO>>C=O.CC1(F)CN1,71 ± 2
CC1(F)CN1CO>>C=NC(C)(F)CO,-67 ± 2
CC1(F)CN1CO>>CC1=CN1CO.F,213 ± 2
CC1(F)CN1CO>>CC(F)/C=N/CO,-52 ± 2
CC1(F)CN1CO>>C/C(CF)=N/CO,-46 ± 2
CC1(F)CN1CO>>C=C(F)CNCO,-29 ± 2
C1=COCC2(CC2)OC=1>>C#CC1CCC(=O)CO1,-157 ± 2
C1=COCC2(CC2)OC=1>>O=CC1=COC2(CC2)C1,-205 ± 2
C1=COCC2(CC2)OC=1>>C#CCOC1(C=O)CC1,-37 ± 2
C1=COCC2(CC2)OC=1>>O=C/C=C/OC=C1CC1,-78 ± 2
C1=COCC2(CC2)OC=1>>OC=C=COCC1=CC1,98 ± 2
C1=COCC2(CC2)OC=1>>O=C/C=C\OCC1=CC1,3 ± 2
C[C@@]12CCC[C@]1(Br)N2>>CC1(Br)CCCC1=N,-67 ± 2
C[C@@]12CCC[C@]1(Br)N2>>CC1CCCC(Br)=N1,-59 ± 2
C[C@@]12CCC[C@]1(Br)N2>>Br.CC12CCCC1=N2,200 ± 2
C[C@@]12CCC[C@]1(Br)N2>>CC1=CCCC1(N)Br,-59 ± 2
C[C@@]12CCC[C@]1(Br)N2>>CC1=NC(Br)CCC1,-61 ± 2
C[C@@]12CCC[C@]1(Br)N2>>CC1(N)CCC=C1Br,-39 ± 2
C/C(Br)=C1\C(N)CCN1C>>C=C(Br)C1=CCCN1C.N,61 ± 3
C/C(Br)=C1\C(N)CCN1C>>Br.C=C=C1C(N)CCN1C,128 ± 3
C/C(Br)=C1\C(N)CCN1C>>C/C(Br)=C1\C=CCN1C.N,53 ± 3
C/C(Br)=C1\C(N)CCN1C>>C/C(Br)=C1\C(N)[CH-]C[NH+]1C,298 ± 3
C/C(Br)=C1\C(N)CCN1C>>C/C(Br)=C/N(C)CCC=N,70 ± 3